Calculated relative energies of isomers, eV (electronic energies, gas phase; best shapes found; from a machine-learned potential, ±0.03 eV)

CSNCNC(N)=O  0.00
NCNSCC(N)=O  0.41
NC1(O)CSNCN1  0.53
N=C(O)CSNCN  0.89
NCNS/C=C(/N)O  0.94
C=NC(N)(O)CSN  1.18

COCN(C=O)CS(C)=O  0.00
CS(=O)CN1COCC1O  0.21
COCN(C=O)[CH-][S+](C)O  1.07
[CH2-][S+](O)CN(C=O)COC  1.18